Computed reactions, easiest found (gas phase, electronic energies; reactants and products apart; closed-shell steps only)

reaction, reaction energy, barrier (kcal/mol)
O/C=C/Oc1ccccc1.P>>OCC(P)Oc1ccccc1  -24.3 ± 0.8  43.5 ± 0.8
O/C=C/Oc1ccccc1.P>>O/C=C/OC1=CC=CC(P)C1  7.4 ± 0.8  54.9 ± 2.1
O/C=C/Oc1ccccc1.P>>O/C=C/OC1=CC=CCC1P  7.9 ± 0.8  59.0 ± 2.1
O/C=C/Oc1ccccc1.P>>O/C=C/OC1=CCC(P)C=C1  9.3 ± 0.8  59.1 ± 2.1
O[C@@]1(Cl)C=CC[C@H]1Br>>Cl.O=C1C=CCC1Br  5.2 ± 0.6  24.3 ± 0.6
O[C@@]1(Cl)C=CC[C@H]1Br>>Cl.OC1=CC=CC1Br  17.2 ± 0.6  33.2 ± 0.6
O[C@@]1(Cl)C=CC[C@H]1Br>>Br.OC1(Cl)C=CC=C1  25.8 ± 0.6  61.5 ± 0.6
O[C@@]1(Cl)C=CC[C@H]1Br>>ClC1=CC=CC1Br.O  16.0 ± 0.6  70.0 ± 0.6
CN1CNCC1CCO>>C=CC1CNCN1C.O  12.0 ± 0.6  75.1 ± 0.6
CN1CNCC1CCO>>C=O.CC1CNCN1C  19.0 ± 0.6  99.8 ± 0.6
CN1CNCC1CCO>>C=NCN(C)CCCO  15.9 ± 0.6  102.6 ± 0.6
CN1CNCC1CCO>>C/N=C(/C)CCO.C=N  22.9 ± 0.6  108.6 ± 0.6
CC(=O)N/C=C/O>>C/C(O)=N\C=C\O  9.6 ± 0.5  43.4 ± 0.5
CC(=O)N/C=C/O>>C=C(O)N/C=C/O  26.1 ± 0.5  67.4 ± 0.5
CC(=O)N/C=C/O>>CC1=NCC(O)O1  -5.2 ± 0.5  72.0 ± 0.5
CC(=O)N/C=C/O>>C.O=C=N/C=C/O  15.3 ± 0.5  85.1 ± 0.5
CC(=O)N/C=C/O>>C=C=O.N=CCO  36.4 ± 0.5  85.8 ± 0.6
C=CO.CO/C=C/O>>CO[C@@H](C=O)[C@@H](C)O  -34.5 ± 0.4  21.9 ± 0.3
C=CO.CO/C=C/O>>CO[C@@H](C=O)[C@H](C)O  -34.8 ± 0.3  24.2 ± 0.3
C=CO.CO/C=C/O>>COC(CO)CC=O  -30.7 ± 0.3  27.7 ± 0.4
C=CO.CO/C=C/O>>COC(C=O)CCO  -31.4 ± 0.3  31.5 ± 0.3
C=CO.CO/C=C/O>>C=COC(CO)OC  -19.5 ± 0.3  48.0 ± 0.3
C=CO.CO/C=C/O>>CC=O.CO/C=C/O  -9.3 ± 0.3  49.2 ± 0.3
C=CO.CO/C=C/O>>COCC(O)/C=C/O  -25.3 ± 0.3  68.7 ± 2.0
Nc1ccccc1.O/C=C\Br>>NC1=C[C@@H]2C=C[C@H]1[C@H](O)[C@@H]2Br  2.4 ± 0.8  39.2 ± 0.8
Nc1ccccc1.O/C=C\Br>>NC1=CC=CC[C@@H]1[C@@H](Br)C=O  -0.4 ± 0.8  46.5 ± 0.8
Nc1ccccc1.O/C=C\Br>>NC1=CC=CC[C@@H]1[C@H](Br)C=O  1.8 ± 0.8  47.4 ± 0.8
Nc1ccccc1.O/C=C\Br>>NC1=CC=CC(O/C=C\Br)C1  20.5 ± 0.8  53.5 ± 0.8
Nc1ccccc1.O/C=C\Br>>NC1=CC(O/C=C\Br)CC=C1  20.4 ± 0.8  54.9 ± 0.8
Nc1ccccc1.O/C=C\Br>>NC1=CC(/C(O)=C/Br)C=CC1  6.3 ± 0.8  63.4 ± 0.8